Loss of dimethylamine, calculated reaction energy (gas phase, electronic energies; products apart; closed-shell steps only; ±0.5 kcal/mol)

reaction energy in kcal/mol
- CN(C)CN → C=N.CNC: 21
- CCCSCNC → CCC=S.CNC: 22
- CN(C)C(C)(CN)CO → C=C(CN)CO.CNC: 20
- CNCN(C)CO → C=NCO.CNC: 23